Calculated barriers (gas phase, no zero-point energy; ±0.6 kcal/mol)

C[C:3](CC1C(C#[N:2])=[CH:1]1)=[O:4] → C[C@:3]12C[C@@H]3C(=C=[N:2]1)[C@@H:1]3[O:4]2 (rearrangement): formed C1-O4, N2-C3; barrier 32.9 kcal/mol

N#C[C:2]1=[CH:1]C1CC([CH3:3])=[O:4] → N#C[C@@:2]12[C@@H](CC(=[CH2:3])[O:4]1)[CH2:1]2 (rearrangement): broken C3-H5; formed C1-H5, C2-O4; barrier 42.8 kcal/mol

CC([CH2:3][CH:2]1C(C#N)=[CH:1]1)=[O:4] → CC(=[CH2:3])[O:4][CH:1]1C(C#N)=[CH:2]1 ([3,3] sigmatropic shift): broken C2-C3; formed C1-O4; barrier 44.7 kcal/mol

CC([CH2:3]C1[CH:1]=[C:2]1C#N)=[O:4] → CC1=[CH:3][C@H]2[C@H:1]([C@@H:2]2C#N)[O:4]1 (rearrangement): broken C3-H5; formed C1-O4, C2-H5; barrier 50.1 kcal/mol

CC([CH2:3]C1[CH:1]=[C:2]1C#N)=[O:4] → CC1=[CH:3][C@H]2[CH2:1][C@@:2]2(C#N)[O:4]1 (rearrangement): broken C3-H5; formed C1-H5, C2-O4; barrier 60.7 kcal/mol

CC([CH2:1]C1C=C1C#N)=[O:2] → C/C(=[CH:1]/C1C=C1C#N)[OH:2] ([1,3] hydrogen shift): broken C1-H3; formed O2-H3; barrier 70.9 kcal/mol